Calculated reaction energies (electronic energies, gas phase; products apart; ±0.7 kcal/mol)

CN/C(=C(\C)N)N(C)N
1. C/N=C(\NC)C(C)=N.N; reaction energy -23.9 kcal/mol  (loss of ammonia)

* * *

CCC1C/C(=C/O)C1=O
1. CCC1CC(C=O)=C1O; reaction energy 3.7 kcal/mol  ([1,5] hydrogen shift)
2. CC[C@@H]1C[C@@H](C=O)C1=O; reaction energy -1.7 kcal/mol  ([1,3] hydrogen shift)
3. C/C=C\CC(=C=O)CO; reaction energy 12.5 kcal/mol

* * *

O=C(O)CPc1ccco1
1. O=C1CPC2(CC=CO2)O1; reaction energy 7.3 kcal/mol
2. OC1(O)CP1c1ccco1; reaction energy 28.9 kcal/mol
3. O=C(O)C/P=C1/CC=CO1; reaction energy 15.0 kcal/mol  ([1,3] hydrogen shift)
4. CPc1ccco1.O=C=O; reaction energy -6.5 kcal/mol  (loss of carbon dioxide)
5. O=C(O)CP=C=C/C=C\O; reaction energy 30.3 kcal/mol
6. O=C1CP[C@@H]2C=C[C@@H](O1)O2; reaction energy 67.1 kcal/mol